Calculated reactions, lowest barriers found (electronic energies, gas phase; relative to separate molecules; products apart, ions in contact; closed-shell steps only; from a machine-learned potential)

reaction, barrier, reaction energy (kcal/mol)
C=C(/C=C\N)OCN >> C/C(=C\C=N)OCN  32 ± 1  3 ± 1
C=C(/C=C\N)OCN >> C=N.CC(=O)/C=C\N  33 ± 1  1 ± 1
C=C(/C=C\N)OCN >> C=C=CC=N.NCO  56 ± 1  33 ± 1
C=C(/C=C\N)OCN >> NCOC1=CC(N)C1  61 ± 1  16 ± 1
C=CC(=O)C#N.CCP(Cl)SN >> CC(C/C=C(\O)C#N)P(Cl)SN  46 ± 1  -17 ± 1
C=CC(=O)C#N.CCP(Cl)SN >> CCP(Cl)SNC(C)C(=O)C#N  48 ± 2  -17 ± 1
C=CC(=O)C#N.CCP(Cl)SN >> N#C/C(O)=C/CCCP(Cl)SN  51 ± 1  -17 ± 1
C=C(OC)[SiH](N)C=S >> C=C(OC)[Si]1(N)CS1  46 ± 1  -24 ± 1
C=C(OC)[SiH](N)C=S >> C=C(OC)/[Si](N)=C\S  55 ± 2  15 ± 1
N#CN(S)SCN >> N=C=NS.NC=S  40 ± 1  -2 ± 1
N#CN(S)SCN >> C=N.N#CN(S)S  45 ± 1  27 ± 1
N#CN(S)SCN >> N=C=[N+]([S-])SCN  59 ± 1  24 ± 1
N#CN(S)SCN >> N=C1NCSN1S  63 ± 1  -14 ± 1
CCCSSNC >> CCC[S-].C[NH+]=S  52 ± 2  50 ± 2
CCCSSNC >> CCCS.CN=S  66 ± 1  43 ± 2
F[C@@H]1O[C@H]1CCl >> O=C(F)CCCl  59 ± 2  -38 ± 1
F[C@@H]1O[C@H]1CCl >> O=C(CF)CCl  65 ± 2  -17 ± 1
SN1CCSC1.SN=C1CCC1 >> C1CC(/N=[SH]/SN2CCSC2)C1  36 ± 2  14 ± 1
CC[SiH]1CS1.C[B-]1(C#[O+])CP1 >> CC[Si]1(PCB(C)C=O)CS1  18 ± 1  -14 ± 1
CC[SiH]1CS1.C[B-]1(C#[O+])CP1 >> CC[Si]1(C(=O)B(C)CP)CS1  31 ± 1  -8 ± 1
CC[SiH]1CS1.C[B-]1(C#[O+])CP1 >> CC[SiH]1CB(C)CPC(=O)S1  42 ± 1  -45 ± 1
CC[SiH]1CS1.C[B-]1(C#[O+])CP1 >> CC[SiH]1PCB(C)C(=O)CS1  43 ± 1  -36 ± 1
C=C(C#N)C(Br)/C(=N\C)[SiH2]C >> C[SiH2]C1=NC[C@@](C)(C#N)[C@H]1Br  55 ± 2  -25 ± 1
C=C(C#N)C(Br)/C(=N\C)[SiH2]C >> C/N=C1\[C@@H](Br)C(C)=C=N[Si@@H]1C  60 ± 1  -3 ± 1
C=C(C#N)C(Br)/C(=N\C)[SiH2]C >> C/N=C1\[C@@H](Br)C(=C=N)C[Si@H]1C  69 ± 1  -2 ± 1
C=C(C#N)C(Br)/C(=N\C)[SiH2]C >> C/N=C1\[C@@H](Br)C(=C=N)C[Si@@H]1C  71 ± 1  -2 ± 1
C=C(C#N)C(Br)/C(=N\C)[SiH2]C >> C#CC(Br)/C(=N\C)[SiH2]C.[C-]#[NH+]  116 ± 1  58 ± 1
C=CC(C)(C=S)NC >> C=CC([S-])/C(C)=[NH+]/C  28 ± 1  3 ± 1
C=CC(C)(C=S)NC >> C=C/C(C)=C/S.C=N  47 ± 1  11 ± 1
C=CC(C)(C=S)NC >> C=CC(C)(CS)N=C  57 ± 1  -5 ± 1
C=CC(C)(C=S)NC >> C=CC(C)([C-]=S)[NH2+]C  57 ± 1  54 ± 1
C=CC(C)(C=S)NC >> C=C[C@@]1(NC)C[C@@H]1S  61 ± 1  7 ± 1
C=CC(C)(C=S)NC >> C=C[C@@]1(C)[C@@H](S)N1C  63 ± 2  9 ± 1
C=CC(C)(C=S)NC >> C=C/C(C)=N\C.C=S  64 ± 2  18 ± 1
C=CC(C)(C=S)NC >> C=CC(=C)NC.C=S  67 ± 2  20 ± 1
CC(=O)C(C)O.CN1CNC1=N >> C.CC(O)C(=O)N1CN(C)C1=N  71 ± 1  -14 ± 1
C/C=C/[C@@H](C)[C@H](C)O >> C/C=C/CC.C=CO  63 ± 1  25 ± 1
C/C=C/[C@@H](C)[C@H](C)O >> C/C=C\CC.C=CO  67 ± 1  26 ± 1
C/C=C/[C@@H](C)[C@H](C)O >> C/C=C/C(C)=C/C.O  70 ± 1  10 ± 1
C/C=C/[C@@H](C)[C@H](C)O >> C=CC(C)/C=C/C.O  72 ± 1  17 ± 1
C/C=C/[C@@H](C)[C@H](C)O >> C[C@@H]1C[C@@H](C)[C@H](C)O1  73 ± 1  -11 ± 1
C/C=C/[C@@H](C)[C@H](C)O >> C/C=C/CC.CC=O  89 ± 1  16 ± 1
C/C=C/[C@@H](C)[C@H](C)O >> C.C/C=C/C(C)C=O  90 ± 1  13 ± 1